Lowest calculated barriers found (gas phase, no zero-point energy; products apart; closed-shell steps only)

Start: CCCC(CN=N)OC
→ CCCC(/C=N/N)OC: activation energy 270 ± 3 kJ/mol; reaction energy -25 ± 3 kJ/mol
→ C=O.CCCCCN=N: activation energy 378 ± 9 kJ/mol; reaction energy 43 ± 3 kJ/mol